Computed reactions and their energies (gas phase, electronic energies; reactants and products apart; from a machine-learned potential, ±4 kJ/mol)

Reactions of N#CN1NC(=O)S1.O=C1CC=CC1
  O=C1C[C@@H]2N=C=NNC(=O)S[C@@H]2C1   ΔE = -139 kJ/mol
  O=C1C=CC(/N=C/N2NC(=O)S2)C1   ΔE = -87 kJ/mol
  N#CN1N=C(O)S1.O=C1CC=CC1   ΔE = +49 kJ/mol